Computed reactant, transition state and product (gas phase, no zero-point energy; machine-learned potential, ±0.8 kcal/mol)

CC(Cl)C1=C(O)C(C)(C)SC1 → C/C=C1/CSC(C)(C)C1=O.Cl (loss of hydrogen chloride)

Start (Å)
C -2.311 1.849 0.784
C -1.779 1.358 -0.549
Cl -2.998 0.215 -1.270
C -0.424 0.730 -0.449
C -0.138 -0.491 0.019
O -1.015 -1.441 0.428
C 1.298 -0.928 0.080
C 1.557 -2.058 -0.915
C 1.686 -1.364 1.490
S 2.227 0.585 -0.378
C 0.762 1.543 -0.870
H -2.412 1.018 1.481
H -3.277 2.334 0.664
H -1.603 2.563 1.206
H -1.745 2.174 -1.267
H -1.896 -1.209 0.110
H 2.615 -2.323 -0.907
H 1.285 -1.755 -1.924
H 0.975 -2.937 -0.638
H 1.117 -2.250 1.773
H 1.489 -0.570 2.207
H 2.747 -1.608 1.526
H 0.764 1.721 -1.947
H 0.795 2.511 -0.366

Saddle point (Å), 22.6 kcal/mol above the start
C -2.955 0.462 0.254
C -1.838 1.139 -0.466
Cl -2.178 -0.514 -2.467
C -0.498 0.911 -0.246
C 0.018 -0.372 -0.023
O -0.604 -1.446 -0.341
C 1.453 -0.470 0.409
C 2.265 -1.194 -0.666
C 1.558 -1.193 1.750
S 1.961 1.280 0.602
C 0.596 1.930 -0.415
H -3.832 0.382 -0.378
H -3.202 1.102 1.108
H -2.684 -0.518 0.630
H -2.102 2.085 -0.929
H -1.330 -1.209 -1.099
H 2.187 -0.686 -1.627
H 3.312 -1.220 -0.372
H 1.899 -2.213 -0.780
H 1.233 -2.227 1.636
H 0.947 -0.702 2.505
H 2.593 -1.189 2.087
H 0.903 2.031 -1.457
H 0.325 2.909 -0.026

Product (Å), +2.5 kcal/mol from the start
C -2.977 0.638 0.184
C -1.753 1.433 -0.121
Cl -2.409 -1.722 -2.508
C -0.479 1.010 -0.151
C -0.026 -0.368 0.143
O -0.707 -1.379 0.102
C 1.469 -0.443 0.458
C 2.173 -0.987 -0.788
C 1.731 -1.330 1.663
S 1.955 1.280 0.806
C 0.699 1.924 -0.339
H -3.565 0.503 -0.726
H -3.599 1.187 0.891
H -2.749 -0.342 0.587
H -1.915 2.489 -0.313
H -1.817 -1.631 -1.362
H 2.011 -0.344 -1.652
H 3.244 -1.047 -0.603
H 1.791 -1.981 -1.020
H 1.392 -2.342 1.448
H 1.205 -0.961 2.542
H 2.798 -1.358 1.880
H 1.080 1.900 -1.360
H 0.472 2.952 -0.071

Changing bonds at start, saddle and product (Å; atoms numbered as listed): C2-Cl3 1.82, 2.62, 4.01; O6-H16 0.97, 1.08, 1.86; Cl3-H16 2.27, 1.75, 1.29